Calculated barriers (gas phase, electronic energies; closed-shell steps only; machine-learned potential)

reactant: C=C[C@@H](C[C@@H](C=C)[SH:3])[c:1]1scc[cH:2]1
product: C=C[C@H]1C[C@@H](C=C)[S:3][C@@H:2]2C=CS[C@@H:1]12
bonds: broken S3–H4; formed C1–H4, C2–S3
barrier: 250 ± 9 kJ/mol

---

reactant: C=C[C@H](C[C@H:2](C=[CH2:1])[C:3](=O)[OH:4])OC
product: C=CC(C/[CH:2]=C/[CH3:1])OC.O=[C:3]=[O:4]
bonds: broken C2–C3, O4–H5; formed C1–H5
barrier: 179 ± 2 kJ/mol

reactant: CO[C@H](C[C@@H:2](C=[CH2:1])C(=O)O)[CH:3]=[CH2:4]
product: CO[C@@H]1C[C:2](C(=O)O)=C[CH2:1][C@H:3]1[CH3:4]
bonds: broken C2–H5; formed C1–C3, C4–H5
barrier: 184 ± 2 kJ/mol

reactant: C=C[C@@H](C[C@@H:1](C=[CH2:2])[O:3][CH3:4])C(=O)O
product: C=CC(C/[CH:1]=C/[CH3:2])C(=O)O.[O:3]=[CH2:4]
bonds: broken C1–O3, C4–H5; formed C2–H5
barrier: 208 ± 2 kJ/mol

reactant: C=C[C@@H](C[C@@H:1](C=[CH2:2])[O:3][CH3:4])C(=O)O
product: C=CC(C/[CH:1]=C\[CH3:2])C(=O)O.[O:3]=[CH2:4]
bonds: broken C1–O3, C4–H5; formed C2–H5
barrier: 215 ± 2 kJ/mol

reactant: C=C[C@H:3](C[C@@H](C(=O)O)[CH:2]=[CH2:1])OC
product: C=C[C@@:3]1(OC)C[C@@H](C(=O)O)[C@@H:2]1[CH3:1]
bonds: broken C3–H4; formed C1–H4, C2–C3
barrier: 278 ± 9 kJ/mol

reactant: C=C[C@@H](C[C@H](OC)[CH:1]=[CH2:2])C(=O)[OH:3]
product: C=C[C@H]1C[C@H](OC)[CH2:1][CH2:2][O:3]C1=O
bonds: broken O3–H4; formed C1–H4, C2–O3
barrier: 287 ± 2 kJ/mol

---

reactant: C=C[C@@H](CF)C[C@@H:1](C=[CH2:2])[O:3][CH3:4]
product: C=CC(CF)C/[CH:1]=C/[CH3:2].[O:3]=[CH2:4]
bonds: broken C1–O3, C4–H5; formed C2–H5
barrier: 202 ± 3 kJ/mol